Partners for NCS: lowest calculated barriers found (electronic energies, gas phase; reactants and products apart; closed-shell steps only)

| partner | products | barrier (kcal/mol) | reaction energy (kcal/mol) |
|---|---|---|---|
| N,N-dimethylvinylamine | CC(SCN)N(C)C | 22.2 ± 0.6 | -19.3 ± 0.6 |
| ammonia | C=N.N.S | 29.8 ± 0.3 | 20.1 ± 0.3 |
| water | N.[CH2-][SH+]O | 70.9 ± 0.3 | 49.0 ± 0.3 |
| phosphine | PNCS.[H][H] | 64.2 ± 0.3 | 9.0 ± 0.3 |
| vinyl alcohol | CC=O.[NH3+]C[S-] | 16.4 ± 0.4 | 15.1 ± 0.5 |
| ethanol | CCSCN.O | 65.6 ± 0.4 | -10.9 ± 0.4 |